Lowest calculated barriers found (electronic energies, gas phase; reactants and products apart; closed-shell steps only)

Start: CCC(CC)=NOC
* C/C=C(\CC)NOC, Ea = 66.6 ± 0.6 kcal/mol, ΔE 14.5 ± 0.6 kcal/mol
* C.C/C=C(\CC)N=O, Ea = 78.8 ± 0.6 kcal/mol, ΔE 22.4 ± 0.6 kcal/mol
* CCC(CC)=NCO, Ea = 86.9 ± 2.1 kcal/mol, ΔE -28.8 ± 0.6 kcal/mol

* * *

Start: CCC(C)(C)C(N=N)OC
* CCC(C)(C)[CH-][OH+]C.N#N, Ea = 42.8 ± 0.8 kcal/mol, ΔE 35.0 ± 0.7 kcal/mol
* C=O.CCC(C)(C)/C=N/N, Ea = 49.5 ± 0.7 kcal/mol, ΔE 7.6 ± 0.7 kcal/mol
* C.CCC(C)(C)C=O.N#N, Ea = 61.6 ± 0.7 kcal/mol, ΔE -52.8 ± 0.7 kcal/mol

* * *

Start: ClC=C(Cl)Cl
* Cl.ClC#CCl, Ea = 87.0 ± 0.4 kcal/mol, ΔE 40.1 ± 0.3 kcal/mol

* * *

Start: CCC(=O)OBr.S[C@H]1C[C@@H]1Br
* CC[C@@](O)(OBr)S[C@H]1C[C@@H]1Br, Ea = 40.0 ± 0.8 kcal/mol, ΔE 0.2 ± 0.8 kcal/mol
* CCC(=O)S[C@H]1C[C@@H]1Br.OBr, Ea = 44.4 ± 0.8 kcal/mol, ΔE 4.2 ± 0.8 kcal/mol

* * *

Start: C/C=C(/O)N([SiH3])CCl
* CC=C=O.[SiH3]NCCl, Ea = 44.8 ± 0.6 kcal/mol, ΔE 15.7 ± 0.6 kcal/mol
* CCC(=O)N([SiH3])CCl, Ea = 46.6 ± 0.6 kcal/mol, ΔE -25.0 ± 0.6 kcal/mol
* CC/C(O)=[N+](/[SiH3])[CH-]Cl, Ea = 57.4 ± 0.6 kcal/mol, ΔE 44.5 ± 0.6 kcal/mol
* C=C/C(O)=N/CCl.[SiH4], Ea = 58.0 ± 0.6 kcal/mol, ΔE 32.7 ± 0.6 kcal/mol
* OC1=CC[SiH2]N1CCl.[H][H], Ea = 70.8 ± 0.6 kcal/mol, ΔE 10.2 ± 0.6 kcal/mol

* * *

Start: C#C/C(O)=N/C.O=COC=O
* C/N=C(O)/C(C=O)=C/OC=O, Ea = 39.3 ± 0.8 kcal/mol, ΔE -34.1 ± 0.8 kcal/mol
* C/N=C(O)/C(=C/C=O)OC=O, Ea = 54.0 ± 0.8 kcal/mol, ΔE -34.0 ± 0.8 kcal/mol

* * *

Start: CC(F)(C#N)CC1CC1
* C=C(C#N)CC1CC1.F, Ea = 62.9 ± 0.6 kcal/mol, ΔE 11.5 ± 0.6 kcal/mol
* C=CCCC(C)(F)C#N, Ea = 71.1 ± 2.1 kcal/mol, ΔE -5.7 ± 0.6 kcal/mol
* C=C(C)CC(C)(F)C#N, Ea = 73.0 ± 2.1 kcal/mol, ΔE -7.5 ± 0.6 kcal/mol
* C=CCCN=C=C(C)F, Ea = 83.5 ± 2.1 kcal/mol, ΔE 32.1 ± 0.6 kcal/mol
* C[C@]1(F)C[C@@H]2C[C@@H]2C1=N, Ea = 92.7 ± 0.7 kcal/mol, ΔE -4.2 ± 0.6 kcal/mol
* C[C@]1(C#N)C[C@H]1CCF, Ea = 102.4 ± 2.1 kcal/mol, ΔE -3.3 ± 0.6 kcal/mol

* * *

Start: C/C=C(/F)C(=O)C(C)CF
* C=C/C(F)=C(\O)C(C)CF, Ea = 35.4 ± 0.7 kcal/mol, ΔE 11.2 ± 0.7 kcal/mol
* C[C@H](CF)C1=C(F)[C@H](C)O1, Ea = 60.4 ± 0.7 kcal/mol, ΔE 28.3 ± 0.7 kcal/mol
* C=CCF.CCC(F)=C=O, Ea = 73.4 ± 0.7 kcal/mol, ΔE 45.2 ± 0.7 kcal/mol
* C=C[C@]1(F)O[C@H]1[C@H](C)CF, Ea = 81.9 ± 0.7 kcal/mol, ΔE 20.1 ± 0.7 kcal/mol